Calculated reactions, lowest barriers found (electronic energies, gas phase; products apart; closed-shell steps only; from a machine-learned potential)

Reactant: BN1[C@@H](CC)[C@H](C)N1C
Product: BN=CCC.C/C=N/C
Barrier: 236 ± 9 kJ/mol
Reaction energy: -7 ± 3 kJ/mol

Reactant: BN1[C@@H](CC)[C@H](C)N1C
Product: B/N=C\CC.C/C=N/C
Barrier: 237 ± 9 kJ/mol
Reaction energy: -10 ± 3 kJ/mol

Reactant: CC1=NC=NC(C)=C(C)C1
Product: CC1=CC(C)=C(C)NC=N1
Barrier: 199 ± 3 kJ/mol
Reaction energy: 21 ± 3 kJ/mol

Reactant: CC1=NC=NC(C)=C(C)C1
Product: CC1=N[C]NC(C)=C(C)C1
Barrier: 333 ± 3 kJ/mol
Reaction energy: 148 ± 3 kJ/mol

Reactant: CC1=NC=NC(C)=C(C)C1
Product: C=C1N=CN=C(C)CC1C
Barrier: 355 ± 3 kJ/mol
Reaction energy: 32 ± 3 kJ/mol

Reactant: CCC1(/N=C/O)CC1
Product: CCC1(NC=O)CC1
Barrier: 146 ± 2 kJ/mol
Reaction energy: -49 ± 2 kJ/mol

Reactant: CCC1(/N=C/O)CC1
Product: CCC1=NC(O)CC1
Barrier: 210 ± 9 kJ/mol
Reaction energy: -92 ± 2 kJ/mol

Reactant: CCC1(/N=C/O)CC1
Product: C=C.OCN=C1CC1
Barrier: 317 ± 2 kJ/mol
Reaction energy: 213 ± 2 kJ/mol

Reactant: S=C1CN[SiH2]C1
Product: C1[SiH2]N[C@@H]2S[C@H]12
Barrier: 167 ± 2 kJ/mol
Reaction energy: -15 ± 2 kJ/mol

Reactant: S=C1CN[SiH2]C1
Product: [S-]C1C[NH+]=[SiH]C1
Barrier: 218 ± 2 kJ/mol
Reaction energy: 179 ± 9 kJ/mol

Reactant: S=C1CN[SiH2]C1
Product: SC1=CN[SiH2]C1
Barrier: 240 ± 2 kJ/mol
Reaction energy: -11 ± 2 kJ/mol

Reactant: S=C1CN[SiH2]C1
Product: SC1=C[SiH2]NC1
Barrier: 241 ± 2 kJ/mol
Reaction energy: -4 ± 2 kJ/mol